[1,4] hydrogen shift, calculated (gas phase, electronic energies; closed-shell steps only)

reaction energy in eV
C=C=N/C=C\S → CC#[N+]/[C-]=C\S: 1.52 ± 0.02
CC/C=C(/C[SiH3])N=O → C/C=C/C(C[SiH3])=[NH+]/[O-]: -0.43 ± 0.02
O=CC(=S)C1=NCC1 → O=C=C([S-])C1=[NH+]CC1: 0.01 ± 0.02
C#CN1CCCCC1=O → C=[C-][N+]1=CCCCC1=O: 1.64 ± 0.03
C/C=C\N(C)CCN → CC/C=[N+](/C)[CH-]CN: 1.02 ± 0.03
CC/C=C(/C[SiH3])N=O → CCCC(C[SiH2-])=[N+]=O: 1.33 ± 0.09
[OH+]=C1[BH-](NS)ON=C1Br → OC1[BH-]([NH+]=S)ON=C1Br: 0.60 ± 0.03
CC(=S)C(=O)C[SiH3] → CC(=[SH+])/C([O-])=C\[SiH3]: 2.00 ± 0.02
CCC1C(C)=C1[C]S → CC[C@H]1C(=C=S)[C@@H]1C: -2.29 ± 0.02
CC(N)N=C=CS → CC(N)[NH+]=C=C[S-]: 0.73 ± 0.02